Calculated reactions, lowest barriers found (gas phase, electronic energies; products apart; closed-shell steps only)

product, barrier, reaction energy (kJ/mol)

COCC1=NCCC1
C=C1CCCN1.C=O	231 ± 2	63 ± 2  (loss of formaldehyde)
COCC1=[NH+][CH-]CC1	317 ± 2	159 ± 2  ([1,2] hydrogen shift)
C.O=CC1=NCCC1	379 ± 9	-8 ± 2  (loss of methane)
C=C(COC)/N=C\C	384 ± 2	82 ± 2
C=CC(COC)N=C	384 ± 2	107 ± 2
C=C1CCC=N1.CO	390 ± 2	58 ± 2  (loss of methanol)

---

COC1C(=O)C1(N)N
CO/C=C(\[O-])C(N)=[NH2+]	25 ± 2	-95 ± 3  (ring opening)
CO/C=C(/[O-])C(N)=[NH2+]	39 ± 2	-103 ± 3  (ring opening)
COC(C=O)=C(N)N	229 ± 2	-184 ± 2

---

C[C@]12C=C(Cl)[C@@]1(O)CO2
CC1=CC(Cl)=C(O)CO1	143 ± 9	-147 ± 3  (ring opening)
C=O.CC1=CC(Cl)=C1O	230 ± 3	192 ± 3  (retro-[4+2] cycloaddition)
CC1=C[C@H](Cl)[C@@]1(O)C=O	241 ± 3	-82 ± 3
C=C1C=C(Cl)C1(O)CO	243 ± 3	-28 ± 3
CC1(/C=C/Cl)OCC1=O	285 ± 3	-68 ± 3
CC1C=C(Cl)C(=O)CO1	301 ± 3	-155 ± 3
COC1(C)C=C(Cl)C1=O	321 ± 3	-52 ± 3

---

CSC#CNC[SiH3]
CSC1[C]NC[SiH2]1	161 ± 2	-43 ± 2
C=[SiH2].CSC=C=N	213 ± 2	96 ± 2
CS[C]C1NC[SiH2]1	220 ± 2	85 ± 2
C=[S+]/[C-]=C/NC[SiH3]	240 ± 2	126 ± 2  ([1,4] hydrogen shift)
CS[C]/C=N\C[SiH3]	286 ± 2	83 ± 2  ([1,2] hydrogen shift)
CSC#CN1C[SiH2]1.[H][H]	307 ± 2	140 ± 2  (loss of hydrogen)